Calculated reaction energies (gas phase, electronic energies; products apart; ±0.6 kcal/mol)

reactant: CC(C)=CCCCS
product: CC(C)C1CCCS1
reaction energy: -18.3 kcal/mol

reactant: CC(C)=CCCCS
product: C=S.CCC=C(C)C
reaction energy: 26.6 kcal/mol